Computed reactions and their energies (gas phase, no zero-point energy; reactants and products apart; closed-shell steps only; machine-learned potential, ±2 kJ/mol)

C=C=[CH:1]N(C(C)C)[NH2:2] → C=C=[C-:1]N(C(C)C)[NH3+:2] ([1,3] hydrogen shift): broken C1–H3; formed N2–H3; ΔE 269 kJ/mol

C=[C:1]=C[N:2](N)[CH:3](C)C → C=[C:1](/C=[N:2]/N)[CH:3](C)C ([1,3] shift of a group): broken N2–C3; formed C1–C3; ΔE -122 kJ/mol

C[C@@H]1[C@H:1]([NH2:2])[P:3]1C → CC([CH:1]=[NH:2])[PH:3]C (rearrangement): broken C1–P3, N2–H4; formed P3–H4; ΔE -19 kJ/mol

N[C:1]#C[O:2][C:3](=S)[NH2:4] → N[CH:1]=C=[O:2].S=[C:3]=[NH:4] (fragmentation): broken O2–C3, N4–H5; formed C1–H5; ΔE -63 kJ/mol

NC#COC([NH2:1])=[S:2] → NC#COC(=[NH:1])[SH:2] ([1,3] hydrogen shift): broken N1–H3; formed S2–H3; ΔE 45 kJ/mol

NC(=S)O[C:2]#C[NH2:1] → NC(=S)O[CH:2]=C=[NH:1] (rearrangement): broken N1–H3; formed C2–H3; ΔE -78 kJ/mol

NC(=S)OC#[C:2][NH2:1] → NC(=S)O[C][CH:2]=[NH:1] ([1,2] hydrogen shift): broken N1–H3; formed C2–H3; ΔE 72 kJ/mol

CC(C)[C:1](C)(N=[NH:4])[CH2:2][OH:3] → CC(C)/[C:1](C)=N\[NH2:4].[CH2:2]=[O:3] (loss of formaldehyde): broken C1–C2, O3–H5; formed N4–H5; ΔE 63 kJ/mol

CC(C)[C:1](C)(N=[NH:4])[CH2:2][OH:3] → CC(C)/[C:1](C)=N/[NH2:4].[CH2:2]=[O:3] (loss of formaldehyde): broken C1–C2, O3–H5; formed N4–H5; ΔE 57 kJ/mol

C[CH:2]([CH3:1])[C:3](C)(CO)N=[NH:4] → C/[C:3](CO)=N/[NH2:4].C[CH:2]=[CH2:1] (loss of propene): broken C1–H5, C2–C3; formed N4–H5; ΔE 86 kJ/mol

CC(C)C(C)([CH2:1][OH:2])[N:3]=[NH:4] → CC(C)C(C)([CH:1]=[O:2])[NH:3][NH2:4] (rearrangement): broken C1–H5, O2–H6; formed N3–H5, N4–H6; ΔE -3 kJ/mol

ClCO[CH:2]=[CH2:1].O=C1SC(=[CH2:3])[NH:4]1 → O=C1SC([CH2:3][CH:2](OCCl)[CH3:1])=[N:4]1 (addition): broken N4–H5; formed C1–H5, C2–C3; ΔE -96 kJ/mol

C=C1N[C:3](=O)[S:4]1.ClCO[CH:2]=[CH2:1] → C=C1N[C:3](=O)[CH2:1][CH:2](OCCl)[S:4]1 (two become one): broken C3–S4; formed C1–C3, C2–S4; ΔE -165 kJ/mol

ClCO[CH:2]=[CH2:1].O=[C:4]1NC(=[CH2:3])[S:5]1 → O=[C:4]1NC(=[S:5])[CH2:3][CH:2](OCCl)[CH2:1]1 (two become one): broken C4–S5; formed C1–C4, C2–C3; ΔE -219 kJ/mol

F/N=C/[C:1]1([SH:2])CC[O:3]1 → F/N=C/[C:1](CC[OH:3])=[S:2] (rearrangement): broken C1–O3, S2–H4; formed O3–H4; ΔE -53 kJ/mol

F/N=C/[C:1]1(S)[CH2:2][CH2:3][O:4]1 → F/N=C/[C:1](S)=[CH2:2].[CH2:3]=[O:4] (retro-[2+2] cycloaddition): broken C1–O4, C2–C3; ΔE 53 kJ/mol

SC1(/[CH:3]=[N:2]/[F:1])CCO1 → SC1([C:3]#[N:2])CCO1.[FH:1] (loss of hydrogen fluoride): broken F1–N2, C3–H4; formed F1–H4; ΔE -166 kJ/mol

F/N=C/[C:1]1([SH:2])OC[CH2:3]1 → F/N=C/[C:1]1=[CH:3]CO1.[SH2:2] (loss of hydrogen sulfide): broken C1–S2, C3–H4; formed S2–H4; ΔE 104 kJ/mol

F/N=C/[C:1]1(S)[CH2:2][CH2:3][O:4]1 → F/N=C/[C:1](S)=[O:4].[CH2:2]=[CH2:3] (retro-[2+2] cycloaddition): broken C1–C2, C3–O4; ΔE 4 kJ/mol

F/N=C/[C:1]1([SH:2])OC[CH2:3]1 → F/N=C/[C:1](OC[CH3:3])=[S:2] (rearrangement): broken C1–C3, S2–H4; formed C3–H4; ΔE -69 kJ/mol